Loss of acetylene, calculated (electronic energies, gas phase; products apart; closed-shell steps only; from a machine-learned potential)

(barrier, reaction energy; kJ/mol)
C=COC/C=C/O>>C#C.O/C=C/CO  343 ± 1  +141 ± 1
C=CC(F)(OCC)C(C)=O>>C#C.CCO/C(F)=C(\C)O  333 ± 3  +238 ± 3
C=COC(C=C)C(=C)C>>C#C.C=COC=C(C)C  297 ± 2  +152 ± 2
C=COC(/C=C/OC)OC>>C#C.CO/C=C/C(O)OC  349 ± 2  +125 ± 2
C=COC(C=C)OC(C)=O>>C#C.C=CC(O)OC(C)=O  346 ± 2  +120 ± 2
C=COC(C=C)OC(F)(F)F>>C#C.C=CC(O)OC(F)(F)F  351 ± 3  +124 ± 3
C=COC(C=C)C=C>>C#C.C=CO/C=C/C  291 ± 1  +150 ± 1
C=COC/C=C/OC>>C#C.CO/C=C/CO  348 ± 1  +142 ± 1
C=COC(C#N)C=C>>C#C.C=COC=C=N  359 ± 2  +283 ± 2
C=COC(C=C)[Si](C)(C)C>>C#C.C=CC(O)[Si](C)(C)C  349 ± 3  +140 ± 3
C=COC(C#CC)C=C>>C#C.C=COC=C=CC  309 ± 2  +165 ± 2
C=COC/C=C/C1CC1>>C#C.OC/C=C/C1CC1  341 ± 2  +142 ± 2